Computed activation energies (gas phase, no zero-point energy; relative to separate molecules; closed-shell steps only; machine-learned potential)

{"reactant": "C=C/C=C(/F)Br.COC12CN1C2", "reactions_kcal_mol": [{"product": "CO[C@@]12CN1[C@@H]2C/C=C\\[C@H](F)Br", "barrier": 57.2, "error": 2.2, "type": "addition"}]}
{"reactant": "C=CS/C=C\\S.CC#CC(O)=S", "reactions_kcal_mol": [{"product": "C=CSC(C=S)/C(=C/C)C(O)=S", "barrier": 26.9, "error": 0.8, "type": "addition"}, {"product": "C=CS[C@@H]1C(C)=C=C(O)S[C@@H]1S", "barrier": 31.4, "error": 0.8, "type": "[4+2] cycloaddition"}]}